Loss of hydrogen fluoride: 6 computed examples (electronic energies, gas phase; products apart; closed-shell steps only; ±0.6 kcal/mol)

barrier, reaction energy in kcal/mol
CN(C)CC(C)(O)F → CC(=O)CN(C)C.F: 44.2, 13.5
CC1=CC[C@@H](O)[C@@]1(F)OCCl → CC1=CCC(O)=C1OCCl.F: 51.9, 17.3
FC1CC=C=C(C[SiH3])O1 → F.[SiH3]CC1=C=CC=CO1: 60.5, 11.3
C=C[C@@](C)(F)[C@H](N)NCC → C=CC(=C)C(N)NCC.F: 61.5, 14.9
C/C=C(/C)O/N=C\F → F.[C-]#[N+]O/C(C)=C\C: 70.7, 35.2
FC(F)(F)C1CO1 → F.FC(F)=C1CO1: 89.0, 45.8